[1,5] hydrogen shift: 15 computed examples (gas phase, no zero-point energy; closed-shell steps only; machine-learned potential, ±0.6 kcal/mol)

(reaction energy, barrier; kcal/mol)
- OCCc1ccn[nH]1 → OCCc1cc[nH]n1: 2, 52
- CC#Cc1cc(CN)[nH]n1 → CC#CC1=CC(CN)N=N1: 28, 58
- C#Cc1cc(Br)[nH]n1 → C#Cc1cc(Br)n[nH]1: -2, 50
- CC(C)c1cc(CC#N)[nH]n1 → CC(C)C1=CC(CC#N)N=N1: 26, 56
- CC1=C(C)C(O)C=C1S → C=C1C(C)=C(S)CC1O: -3, 75
- FC(F)(F)c1cc(C2CCC2)n[nH]1 → FC(F)(F)C1C=C(C2CCC2)N=N1: 26, 56
- COc1cc(C=O)[nH]n1 → COc1cc(C=O)n[nH]1: 2, 52
- CC(=O)Nc1cc(C=O)[nH]n1 → CC(=O)NC1=CC(C=O)N=N1: 28, 56
- C=Cc1cc(CCO)[nH]n1 → C=Cc1cc(CCO)n[nH]1: 0, 52
- C/C(O)=C(/C)C(=S)ON → C=C(O)/C(C)=C(\S)ON: 18, 34
- COCc1cc(N)[nH]n1 → COCc1cc(N)n[nH]1: -2, 47
- Oc1cc[nH]n1 → Oc1ccn[nH]1: 4, 53
- OB(O)c1ccn[nH]1 → OB(O)C1C=CN=N1: 29, 58
- CC#Cc1cc(Cl)n[nH]1 → CC#CC1C=C(Cl)N=N1: 34, 58
- C/C=C1\CC1(C)/C(N)=C/C=O → C/C=C1\CC1(C)C(=N)/C=C\O: 6, 9